Calculated reactions (gas phase, electronic energies; ±0.8 kcal/mol)

O=C(/C=C1\CN1)/C(=C/C=[CH2:1])[NH2:2] → O=C(/C=C1\CN1)C(/C=C\[CH3:1])=[NH:2] ([1,5] hydrogen shift): broken N2–H3; formed C1–H3; barrier 35.0 kcal/mol, ΔE 6.4 kcal/mol

C=C/C=C(\N)C(=O)/C=[C:1]1\[CH2:2][NH:3]1 → C=C/C=C(\N)C(=O)C=[C:1]=[N:3][CH3:2] (rearrangement): broken C1–C2, N3–H4; formed C2–H4; barrier 46.4 kcal/mol, ΔE -16.0 kcal/mol

C=C/[CH:1]=C(\[NH2:2])[C:3](/C=C1\CN1)=[O:4] → C=C[C@H:1]1C(=[NH:2])[C@@:3]1(/C=C1\CN1)[OH:4] (rearrangement): broken N2–H5; formed C1–C3, O4–H5; barrier 49.7 kcal/mol, ΔE 44.1 kcal/mol

C=C/C=C(\N)C(=O)/[CH:1]=[C:2]1\C[NH:3]1 → C=C/C=C(\N)C(=O)[C@H:1]1[C@H:2]2C[N:3]12 (rearrangement): broken N3–H4; formed C1–N3, C2–H4; barrier 74.3 kcal/mol, ΔE 17.2 kcal/mol